Isomers, calculated energies in kcal/mol (gas phase, no zero-point energy; best shapes found; from a machine-learned potential)

isomer,energy
CC1(C)[C@H](N)P[C@@H]1[C@H](O)[SiH3],0.0
C[C@@](C=N)(C[SiH3])[C@H](P)CO,2.0 ± 0.7
CC(C)(C=N)[C@H](P)[C@H](O)[SiH3],6.8 ± 0.7

isomer,energy
C[C@]12OC[C@H]1N=CC2=O,0.0
C=C/N=C\C(=O)C(C)=O,3.6 ± 0.6
CC1=C([O-])C=[N+]=CCO1,26.3 ± 0.7
C[C@]12O[C@@H]3[C@H]1N3C=C2O,39.5 ± 0.6

isomer,energy
S=CC1=NSC=CC1,0.0
[SH+]=CC1=CC=CS[N-]1,15.7 ± 0.7
[S-]Cc1ccc[s+]n1,27.9 ± 2.1
C1=C2C[C@H](S1)[C@H]1SN21,64.8 ± 0.6

isomer,energy
C=C=CC(=C=C(C)SC)SN,0.0
C#CCC(C)(C#CSN)SC,6.9 ± 0.8
C[S+]1C=C2CC1(C)[C-]=C2SN,69.4 ± 0.8

isomer,energy
C=C1NC/C1=C/C,0.0
C#C/C(=C\C)CN,4.5 ± 0.5
C=C=C(C=C)CN,6.9 ± 0.5
CC=C=C=CCN,13.9 ± 0.5
CCC1=C=CNC1,25.0 ± 0.5

isomer,energy
C=C1CC(C)(F)COC1=C,0.0
C=C1OC[C@@]2(F)C[C@]1(C)C2,5.0 ± 0.7
C=C[C@@]1(C)C[C@@](F)(C=O)C1,11.0 ± 0.7
CC1=C2CCC(F)(CO2)C1,36.2 ± 0.7
C#COC[C@@]1(F)C[C@H](C)C1,48.7 ± 0.7